Computed reactions and their energies (gas phase, no zero-point energy; from a machine-learned potential, ±0.6 kcal/mol)

Reactant: CN1[C@@H]2NCCP[C@@H]21
Product: CNC1C=PCCN1
Reaction energy: -10.7 kcal/mol

Reactant: CN1[C@@H]2NCCP[C@@H]21
Product: C/N=C1/CNCCP1
Reaction energy: -13.2 kcal/mol

Reactant: CN1[C@@H]2NCCP[C@@H]21
Product: C=NC1CNCCP1
Reaction energy: -9.7 kcal/mol

Reactant: CN1[C@@H]2NCCP[C@@H]21
Product: CNC1C=NCCP1
Reaction energy: -11.2 kcal/mol

Reactant: CN1[C@@H]2NCCP[C@@H]21
Product: CN1C2CNCCP21
Reaction energy: -13.6 kcal/mol

Reactant: CN1[C@@H]2NCCP[C@@H]21
Product: CN1C=NCCPC1
Reaction energy: -11.0 kcal/mol